Easiest reactions found, calculated (electronic energies, gas phase; reactants and products apart; closed-shell steps only; from a machine-learned potential)

Reactions of COC[C@@H]1C[C@H](O)CO1
1. COCC1CC=CO1.O; activation energy 77.2 ± 0.4 kcal/mol, reaction energy 9.0 ± 0.4 kcal/mol
2. C=C1CC(O)CO1.CO; activation energy 78.9 ± 0.4 kcal/mol, reaction energy 9.9 ± 0.4 kcal/mol
3. COCC(C)OCC=O; activation energy 86.3 ± 0.4 kcal/mol, reaction energy 8.5 ± 0.4 kcal/mol
4. COCC(CC=O)OC; activation energy 86.9 ± 0.4 kcal/mol, reaction energy 9.5 ± 0.4 kcal/mol
5. C=C(O)CC(O)COC; activation energy 92.4 ± 0.4 kcal/mol, reaction energy -1.2 ± 0.4 kcal/mol

---

Reactions of C=C(O/C=N/C)N(C)N
1. C/N=C/O/C(C)=[N+](\C)[NH-]; activation energy 42.1 ± 0.6 kcal/mol, reaction energy 11.6 ± 0.6 kcal/mol
2. C=NC(=C)O/C=N/C.N; activation energy 70.9 ± 0.6 kcal/mol, reaction energy -8.0 ± 0.6 kcal/mol

---

Reactions of CC(C)=CSS.OC(CF)CF
1. CC(C)=COC(CF)CF.SS; activation energy 72.5 ± 0.8 kcal/mol, reaction energy 10.3 ± 0.8 kcal/mol
2. CC(C)(CSS)[C@@H](F)[C@H](O)CF; activation energy 83.3 ± 0.8 kcal/mol, reaction energy -23.0 ± 0.8 kcal/mol
3. C=C(C)C(SS)C(CF)CF.O; activation energy 89.6 ± 0.8 kcal/mol, reaction energy -6.1 ± 0.8 kcal/mol

---

Reactions of C[C@@H]1C(C(=O)F)[C@H]1C
1. C=CC(C)/C=C(\O)F; activation energy 43.5 ± 0.6 kcal/mol, reaction energy 21.2 ± 0.6 kcal/mol
2. C[C@@H]1C=C(F)O[C@H]1C; activation energy 56.4 ± 0.6 kcal/mol, reaction energy 10.8 ± 0.6 kcal/mol
3. C[C@@H]1C(=C=O)[C@H]1C.F; activation energy 62.2 ± 0.6 kcal/mol, reaction energy 41.9 ± 0.6 kcal/mol
4. C[C@H](F)[C@H](C)C=C=O; activation energy 66.4 ± 0.6 kcal/mol, reaction energy 13.7 ± 0.6 kcal/mol

---

Reactions of CC1C=CCC(N)=C1
1. CC1C=CCC(=N)C1; activation energy 66.7 ± 0.6 kcal/mol, reaction energy -1.3 ± 0.6 kcal/mol
2. C.Nc1ccccc1; activation energy 67.9 ± 0.6 kcal/mol, reaction energy -13.7 ± 0.6 kcal/mol
3. C[C@@H]1[C@H]2CCC(=N)[C@@H]12; activation energy 84.3 ± 0.6 kcal/mol, reaction energy 7.1 ± 0.6 kcal/mol
4. C[C@@H]1[C@@H]2CCC(=N)[C@H]12; activation energy 88.8 ± 0.6 kcal/mol, reaction energy 9.8 ± 0.6 kcal/mol

---

Reactions of O=C(F)SC1(F)C=C1O
1. F.O=C(F)SC1=CC1=O; activation energy 35.5 ± 0.6 kcal/mol, reaction energy 1.7 ± 0.6 kcal/mol
2. F.O=C1C=C1F.O=C=S; activation energy 36.6 ± 0.6 kcal/mol, reaction energy 8.7 ± 0.6 kcal/mol
3. OC1(OC(F)=S)C=C1F; activation energy 38.9 ± 0.7 kcal/mol, reaction energy 28.7 ± 0.6 kcal/mol
4. OC1=C(F)C1OC(F)=S; activation energy 42.4 ± 0.6 kcal/mol, reaction energy 31.0 ± 0.6 kcal/mol
5. O=C(F)S.O=C1C=C1F; activation energy 44.4 ± 0.7 kcal/mol, reaction energy 18.8 ± 0.6 kcal/mol
6. O=C=CC(F)SC(=O)F; activation energy 70.6 ± 0.6 kcal/mol, reaction energy -28.3 ± 0.6 kcal/mol

---

Reactions of CC1=NC/1=N/CF.S=C1CC=C1S
1. C[C@@]1([C@@H]2CC(=S)C2=[SH+])N=C1[N-]CF; activation energy 14.4 ± 0.9 kcal/mol, reaction energy 8.4 ± 2.2 kcal/mol
2. C[C@@]12SC3=C(S)[C@H](C3)N1/C2=N/CF; activation energy 20.4 ± 0.9 kcal/mol, reaction energy 5.2 ± 0.9 kcal/mol
3. C[C@@H]1/C(=N\CF)N1[C@]1(S)C=CC1=S; activation energy 38.5 ± 0.9 kcal/mol, reaction energy -17.2 ± 0.9 kcal/mol

---

Reactions of S=C=C1CCC2OC2=N1
1. [O-]C1=CCCC(C#[S+])=N1; activation energy 9.8 ± 2.1 kcal/mol, reaction energy -11.5 ± 2.1 kcal/mol
2. O=C1N=C2CCC1C2=S; activation energy 17.7 ± 2.1 kcal/mol, reaction energy -14.3 ± 0.6 kcal/mol
3. [C-]#[N+]C(=C=S)CCC=O; activation energy 44.5 ± 0.6 kcal/mol, reaction energy -22.1 ± 0.6 kcal/mol

---

Reactions of O=CC/C(CP)=N/[SiH3]
1. OC1C/C(=N/[SiH3])CP1; activation energy 45.7 ± 0.6 kcal/mol, reaction energy -9.9 ± 0.6 kcal/mol
2. O=C/C=C(/CP)N[SiH3]; activation energy 52.1 ± 0.6 kcal/mol, reaction energy -13.4 ± 0.6 kcal/mol
3. OC1C/C(=C\P)N1[SiH3]; activation energy 54.6 ± 0.6 kcal/mol, reaction energy 7.5 ± 0.6 kcal/mol
4. C=CO.[SiH3]N=C=CP; activation energy 57.6 ± 0.6 kcal/mol, reaction energy 31.5 ± 0.6 kcal/mol
5. [SiH3]/N=C1/CCOPC1; activation energy 61.4 ± 0.6 kcal/mol, reaction energy -20.9 ± 0.6 kcal/mol

---

Reactions of CC/C(C)=C(\C)CSC
1. C=C(C)C(C)CC.C=S; activation energy 42.7 ± 0.6 kcal/mol, reaction energy 27.3 ± 0.6 kcal/mol
2. C.C=C(C)C(=C)CSC; activation energy 79.5 ± 2.1 kcal/mol, reaction energy 19.5 ± 0.6 kcal/mol

---

Reactions of C=C(ON)C(C)(C)CCC
1. CCCC(C)(C)C(=O)CN; activation energy 39.2 ± 2.1 kcal/mol, reaction energy -47.9 ± 0.7 kcal/mol
2. CC[C@@H]1C(C)(C)[C@]1(C)ON; activation energy 83.8 ± 2.1 kcal/mol, reaction energy 6.2 ± 0.7 kcal/mol
3. C[C@@H]1C[C@H](ON)C(C)(C)C1; activation energy 113.8 ± 0.8 kcal/mol, reaction energy -15.5 ± 0.7 kcal/mol

---

Reactions of COC(C)(O)/N=C/CO
1. CC(=O)/N=C/CO.CO; activation energy 44.1 ± 0.6 kcal/mol, reaction energy 8.0 ± 0.6 kcal/mol
2. C/C(O)=N/CCO.C=O; activation energy 47.4 ± 0.6 kcal/mol, reaction energy 9.7 ± 0.6 kcal/mol
3. C=C(/N=C/CO)OC.O; activation energy 68.7 ± 0.6 kcal/mol, reaction energy 21.1 ± 0.6 kcal/mol
4. C[C@@]1(O)N[C@@H](CO)CO1; activation energy 92.5 ± 0.7 kcal/mol, reaction energy -14.7 ± 0.6 kcal/mol